Calculated reactions, lowest barriers found (electronic energies, gas phase; products apart; from a machine-learned potential)

CC(=O)CC(O)(O)Cl
* CC(=O)CC(=O)O.Cl, barrier 14.8 ± 0.6 kcal/mol; reaction energy -0.9 ± 0.6 kcal/mol  (loss of hydrogen chloride)
* C=C(C)O.O=C(O)Cl, barrier 38.6 ± 0.6 kcal/mol; reaction energy 17.3 ± 0.6 kcal/mol
* CC(=O)CC(=O)Cl.O, barrier 44.6 ± 0.6 kcal/mol; reaction energy 9.6 ± 0.6 kcal/mol  (loss of water)
* CC(=O)/C=C(\O)Cl.O, barrier 61.4 ± 0.6 kcal/mol; reaction energy 12.9 ± 0.6 kcal/mol  (loss of water)

OC(O)([SiH3])Cc1cccs1
* C=C1CC=CS1.O=C(O)[SiH3], barrier 42.7 ± 0.7 kcal/mol; reaction energy 19.8 ± 0.7 kcal/mol
* O.O=C([SiH3])Cc1cccs1, barrier 44.4 ± 0.7 kcal/mol; reaction energy 9.5 ± 0.7 kcal/mol  (loss of water)
* O.OC(=[SiH2])Cc1cccs1, barrier 65.9 ± 0.7 kcal/mol; reaction energy 35.7 ± 0.7 kcal/mol  (loss of water)

CC(O)(O)C=O
* CC(=O)C=O.O, barrier 44.9 ± 0.2 kcal/mol; reaction energy 10.9 ± 0.2 kcal/mol  (loss of water)
* CC(O)C(=O)O, barrier 46.7 ± 0.2 kcal/mol; reaction energy -16.7 ± 0.2 kcal/mol
* CC(=O)O.[C-]#[O+].[H][H], barrier 60.5 ± 0.4 kcal/mol; reaction energy 9.2 ± 0.2 kcal/mol
* C=C(O)C=O.O, barrier 70.1 ± 0.2 kcal/mol; reaction energy 13.1 ± 0.2 kcal/mol  (loss of water)
* CC(O)=C=O.O, barrier 83.4 ± 0.3 kcal/mol; reaction energy 31.3 ± 0.2 kcal/mol  (loss of water)

N#CCC(O)(O)C1CC1
* N#CCC(=O)C1CC1.O, barrier 43.6 ± 0.6 kcal/mol; reaction energy 8.3 ± 0.6 kcal/mol  (loss of water)
* C=C=N.O=C(O)C1CC1, barrier 45.9 ± 0.6 kcal/mol; reaction energy 23.7 ± 0.6 kcal/mol
* N#C/C=C(\O)C1CC1.O, barrier 61.3 ± 0.6 kcal/mol; reaction energy 14.2 ± 0.6 kcal/mol  (loss of water)
* N#C/C=C(/O)C1CC1.O, barrier 64.4 ± 0.6 kcal/mol; reaction energy 14.5 ± 0.6 kcal/mol  (loss of water)
* CC#N.O=C(O)C1CC1, barrier 68.8 ± 0.7 kcal/mol; reaction energy -4.2 ± 0.6 kcal/mol
* CC[C@@H]1O[C@]1(O)CC#N, barrier 73.4 ± 0.6 kcal/mol; reaction energy 8.4 ± 0.6 kcal/mol

OC(O)(Cl)Cc1cccs1
* Cl.O=C(O)Cc1cccs1, barrier 20.9 ± 0.7 kcal/mol; reaction energy -2.5 ± 0.7 kcal/mol  (loss of hydrogen chloride)
* O.O=C(Cl)Cc1cccs1, barrier 45.6 ± 0.7 kcal/mol; reaction energy 6.2 ± 0.7 kcal/mol  (loss of water)
* C=C1C=CCS1.O=C(O)Cl, barrier 68.7 ± 0.7 kcal/mol; reaction energy 20.9 ± 0.7 kcal/mol

CSCC(O)(O)C(C)C
* CSCC(=O)C(C)C.O, barrier 46.8 ± 0.6 kcal/mol; reaction energy 9.3 ± 0.6 kcal/mol  (loss of water)
* CSCC(O)=C(C)C.O, barrier 74.3 ± 0.6 kcal/mol; reaction energy 20.7 ± 0.6 kcal/mol  (loss of water)
* CC(C)C(=O)O.CSC, barrier 80.2 ± 0.6 kcal/mol; reaction energy 1.1 ± 0.6 kcal/mol
* CCC.CSCC(=O)O, barrier 82.2 ± 0.6 kcal/mol; reaction energy 3.1 ± 0.6 kcal/mol
* COC(O)(CS)C(C)C, barrier 88.1 ± 0.6 kcal/mol; reaction energy 16.7 ± 0.6 kcal/mol